Easiest reactions found, calculated (gas phase, no zero-point energy; relative to separate molecules; ±4 kJ/mol)

reaction, barrier, reaction energy (kJ/mol)
NCNC1=CN1.OC1=COC1F>>NCNC1=N[C@@H]1[C@]1(O)CO[C@H]1F,16,-333
NCNC1=CN1.OC1=COC1F>>NCNC1=N[C@@H]1[C@@H]1O[C@@H](F)[C@H]1O,23,-334